[R]COC(=S)C[SiH3] ([1,3] hydrogen shift): calculated barriers for 6 substituents R (electronic energies, gas phase; closed-shell steps only; lowest routes found; ±0.6 kcal/mol)

R = methoxymethyl: COCCOC(=S)C[SiH3] → COCCO/C(S)=C/[SiH3]

barrier, kcal/mol
CCOC(=S)C[SiH3] → CCO/C(S)=C/[SiH3]: 56.9
COC(=S)C[SiH3] → CO/C(S)=C/[SiH3]: 57.3
CC(=O)CCOC(=S)C[SiH3] → CC(=O)CCO/C(S)=C/[SiH3]: 57.8
[SiH3]CC(=S)OCCl → [SiH3]/C=C(\S)OCCl: 57.9
FC(F)(F)COC(=S)C[SiH3] → FC(F)(F)CO/C(S)=C/[SiH3]: 58.9
COCCOC(=S)C[SiH3] → COCCO/C(S)=C/[SiH3]: 60.0